Loss of hydrogen bromide, calculated (electronic energies, gas phase; products apart; closed-shell steps only; from a machine-learned potential)

(barrier, reaction energy; kJ/mol)
C/N=C/C(N)(O)Br → Br.C/N=C/C(N)=O: 9 ± 2, -18 ± 2
CC1(Br)C=CSN1 → Br.Cc1ccsn1: 11 ± 2, -40 ± 3
O[C@@]1(Br)OCCS[C@@H]1F → Br.O=C1OCCSC1F: 100 ± 3, 24 ± 3
C=CC(C)(Br)C=C=CF → Br.C=CC(=C)C=C=CF: 178 ± 9, 73 ± 3
CN1N[C@@H]2CCC[C@@]21Br → Br.CN1NC2CCC=C21: 194 ± 3, 152 ± 3
CSC(N)CBr → Br.C=C(N)SC: 249 ± 2, 68 ± 2
CCC[C@@H]1C[C@@]1(Br)CC → Br.C/C=C1/CC1CCC: 249 ± 3, 126 ± 3
COC(N)CBr → Br.COC1CN1: 259 ± 2, 147 ± 2
CP(C)[C@@H]1C[C@H]1Br → Br.CP(C)C1=CC1: 289 ± 2, 173 ± 2
Fc1ccc([C@@H]2C[C@H]2Br)cc1 → Br.Fc1ccc(C2=CC2)cc1: 307 ± 3, 163 ± 3
NC(=O)[C@@H]1C[C@H]1Br → Br.NC(=O)C1C=C1: 316 ± 2, 188 ± 2
CS[C@@H]1C[C@@H]1Br → Br.CSC1C=C1: 333 ± 2, 182 ± 2